Hydrogen shift: 6 computed examples (gas phase, electronic energies; closed-shell steps only; ±2 kJ/mol)

barrier, reaction energy in kJ/mol
O=CC1C=NNC1 | O=CC1[CH-][NH+]=NC1 | 244 | 98
CN1C[C@@H]2CCN[C@H]1[C@@H]2Br | CN1C[C@@H]2CC[NH2+][C@H]1[C-]2Br | 281 | 248
CC1=NC(O)CNC1 | CC1=N[C-](O)C[NH2+]C1 | 305 | 246
O=C([O-])C(CO)c1ccco1 | O=C(O)C(CO)c1cc[c-]o1 | 334 | 187
CC(C(=O)[O-])c1ccco1 | CC(C(=O)O)c1c[c-]co1 | 344 | 189
CC(C(=O)[O-])c1ccccc1 | CC(C(=O)O)c1c[c-]ccc1 | 353 | 210